Isomers, calculated energies in kcal/mol (gas phase, electronic energies; best shapes found)

CCOC[Si](N)(N)Cl < CCO[SiH](CCl)NN < CCOC[SiH](Cl)NN
0, 56 ± 1, 61 ± 1

---

CC(=O)C(C)(C)Br < C=C(C)C(C)(O)Br < C=C(C)C(O)CBr < CC1(C)OC1(C)Br
0, 12 ± 1, 17 ± 1, 22 ± 1

---

C=NC(=N)COC=N < C=NC1=COCNN1 < C=NNC(C=O)N=C < C1NNC2=NCC2O1 < C[N-]C1=COC[NH+]=N1
0, 24 ± 1, 26 ± 1, 32 ± 1, 53 ± 2

---

C=C(CC)/N=C/NCC < C=C(CC)N(C=N)CC < CCN1C=NC1(C)CC < [CH-]=C(CC)[NH+](C=N)CC
0, 1 ± 1, 12 ± 1, 83 ± 1

---

C=CC(O)(N=C(C)C)C(C)=O < C=CC(O)(NC(=C)C)C(C)=O < C=C[C@]1(O)N(C(=C)C)[C@]1(C)O
0, 3 ± 1, 28 ± 1

---

CC(S)C(=S)C#CP < CC(S)C(S)=C=C=P ≈ C[C@H]1S[C@]1(S)C#CP < CC(S)C1=C(C=P)S1 < CC1SC(P)=C=C1S < C[C@H]1S[C@@H](P)C2=C1S2 ≈ C[C@H]1S[C@H](P)C2=C1S2
0, 4 ± 1, 4 ± 1, 12 ± 1, 18 ± 1, 25 ± 1, 25 ± 1

---

NC1CN(O)CN1 < N=CCN(N)CO < N=CCN(O)CN < NCN1CC(N)O1
0, 1 ± 1, 10 ± 1, 15 ± 1

---

CC=C=CCC#N < C#CC(C)C1=NC1 < CC1(C2=NC2)C=C1
0, 42 ± 1, 57 ± 1

---

C[C@]12N=CC[C@H]1O2 < C=C/N=C(/C)C=O < C/C=N\C(C)=C=O < CC1(C=O)CC=N1 < C=C=N/C(C)=C\O
0, 2 ± 1, 5 ± 1, 7 ± 1, 9 ± 1

---

C=C1CC(C)(O)CN1 < C[C@]12CN[C@](C)(C1)O2 < C=C1CC(C)(CN)O1
0, 15 ± 1, 19 ± 1